Computed reactant, transition state and product (gas phase, no zero-point energy; ±2 kJ/mol)

N=CC1(S)CC1 → SC1=CNCC1 ([1,3] shift of a group)

Start (Å)
N 0.171 1.947 -1.008
C -0.539 1.306 -0.170
C -0.350 -0.101 0.299
S -1.520 -0.688 1.510
C 0.080 -1.132 -0.724
C 1.048 -0.674 0.313
H 0.943 1.377 -1.359
H -1.392 1.821 0.266
H -1.034 -0.009 2.556
H 0.196 -0.768 -1.735
H -0.339 -2.122 -0.626
H 1.842 -0.003 0.014
H 1.285 -1.350 1.119

Saddle point (Å), 222 kJ/mol above the start
N -0.621 1.292 -1.442
C -1.104 1.021 -0.237
C -0.445 0.283 0.740
S -0.998 0.326 2.375
C 0.801 -0.874 -1.080
C 0.802 -0.494 0.367
H 0.393 1.225 -1.440
H -2.133 1.311 -0.050
H -0.551 -0.890 2.728
H 1.717 -0.845 -1.650
H -0.012 -1.472 -1.465
H 1.692 0.099 0.601
H 0.852 -1.381 1.010

Product (Å), -69 kJ/mol from the start
N -0.520 0.242 -1.360
C -1.007 0.707 -0.135
C -0.315 0.230 0.910
S -0.654 0.573 2.590
C 0.838 -0.263 -1.087
C 0.777 -0.677 0.389
H -0.584 0.898 -2.122
H -1.887 1.331 -0.103
H -1.124 -0.632 2.943
H 1.571 0.540 -1.211
H 1.091 -1.080 -1.758
H 1.728 -0.545 0.901
H 0.478 -1.724 0.497

Bond lengths, start to saddle to product (Å; atoms in order): C3–C5 1.52, 2.49, 2.36; N1–C5 3.09, 2.62, 1.47


C[BH2-]CC=[NH2+] → CBCCN ([1,3] hydrogen shift)

Start (Å)
C -0.514 -0.606 -0.818
C -1.442 -0.330 0.152
N -2.229 0.762 0.183
H -0.507 -0.037 -1.735
H -0.119 -1.608 -0.860
H -1.573 -1.014 0.977
H -2.567 1.063 1.078
H -1.985 1.509 -0.445
C 2.096 -0.342 -0.032
B 0.694 0.360 0.288
H 2.345 -0.353 -1.095
H 2.147 -1.371 0.331
H 2.892 0.208 0.478
H 0.358 0.280 1.449
H 0.489 1.469 -0.150

Saddle point (Å), 13 kJ/mol above the start
C -0.460 -0.406 -1.019
C -1.150 -0.242 0.205
N -2.173 0.666 0.338
H -0.814 0.180 -1.854
H -0.129 -1.405 -1.263
H -1.143 -1.041 0.931
H -2.349 0.989 1.274
H -2.137 1.424 -0.324
C 1.992 -0.484 0.185
B 0.674 0.396 -0.044
H 2.536 -0.625 -0.752
H 1.759 -1.482 0.568
H 2.679 -0.021 0.895
H 0.100 0.497 1.068
H 0.699 1.543 -0.407

Product (Å), -71 kJ/mol from the start
C -0.180 -0.789 0.103
C -1.419 -0.298 0.837
N -1.997 0.838 0.117
H -0.456 -1.193 -0.876
H 0.261 -1.639 0.645
H -2.176 -1.082 0.876
H -2.867 1.124 0.545
H -1.374 1.633 0.181
C 2.163 0.008 -1.049
B 0.989 0.236 -0.049
H 1.916 0.612 -1.932
H 2.271 -1.021 -1.392
H 3.121 0.382 -0.694
H -1.151 -0.057 1.873
H 0.985 1.237 0.615

Changing bonds at start, saddle and product (Å; atoms numbered as listed): B10–H14 1.21, 1.26, 2.89; C2–H14 2.30, 1.69, 1.10


NC12CN1/C(=N\O)O2 → NC(=O)CN=C=NO

Start (Å)
N 1.121 -1.585 1.211
C 0.557 -0.786 0.245
C -0.528 -1.080 -0.671
N -0.683 0.108 0.265
C 0.237 1.055 -0.270
N 0.193 2.257 -0.646
O -1.130 2.738 -0.559
O 1.377 0.285 -0.243
H 1.346 -1.095 2.063
H 0.609 -2.434 1.385
H -1.217 -1.869 -0.409
H -0.404 -0.878 -1.726
H -1.014 3.656 -0.811

Saddle point (Å), 16 kJ/mol above the start
N 1.140 -1.579 1.139
C 0.595 -0.853 0.167
C -0.569 -1.103 -0.645
N -0.956 0.171 0.015
C 0.076 1.043 -0.283
N 0.177 2.291 -0.474
O -1.108 2.872 -0.505
O 1.264 0.295 -0.191
H 1.651 -1.099 1.859
H 0.732 -2.467 1.369
H -1.201 -1.914 -0.304
H -0.446 -1.089 -1.729
H -0.890 3.803 -0.585

Product (Å), -149 kJ/mol from the start
N 1.478 -2.000 0.598
C 0.850 -0.806 0.433
C -0.595 -0.932 -0.036
N -1.368 0.281 0.049
C -0.944 1.416 -0.110
N -0.711 2.631 -0.109
O -0.810 3.227 -1.397
O 1.395 0.261 0.600
H 2.420 -1.992 0.943
H 0.973 -2.865 0.594
H -1.106 -1.697 0.546
H -0.583 -1.273 -1.073
H -0.535 4.125 -1.204

Bond lengths, start to saddle to product (Å; atoms in order): C2–N4 1.53, 1.86, 2.50; C5–O8 1.38, 1.41, 2.70